Lowest calculated barriers found (electronic energies, gas phase; products apart; from a machine-learned potential, ±3 kJ/mol)

product, reaction energy, barrier (kJ/mol)

O=Cc1ccnc(O)c1
O=Cc1cc[nH]c(=O)c1	-1	160  (hydrogen shift)
O=CC1=CC=NC(=O)C1	+98	317  ([1,3] hydrogen shift)
OC1=NCC=C=C1.[C-]#[O+]	+378	494  (loss of carbon monoxide)

---

Oc1cc(CCl)ccn1
O=c1cc(CCl)cc[nH]1	0	158  (hydrogen shift)
O=C1CC(CCl)=CC=N1	+96	310  ([1,3] hydrogen shift)
OC1=NC=C=C(CCl)C1	+296	466

---

O=C(O)c1ccnc(O)c1
O=C(O)c1cc[nH]c(=O)c1	+3	161  (hydrogen shift)
O=C1OC12C=C(O)N=CC2	+242	281
O=C1OC12C=CN=C(O)C2	+217	284
O=C=O.Oc1ccccn1	-18	321  (loss of carbon dioxide)

---

Oc1cc(-c2ccccc2)ccn1
O=c1cc(-c2ccccc2)cc[nH]1	+3	158  (hydrogen shift)